Lowest calculated barriers found (gas phase, no zero-point energy; relative to separate molecules; products apart, ions in contact; closed-shell steps only; machine-learned potential)

CC(C#CN)CCl

| product | barrier (kcal/mol) | reaction energy (kcal/mol) |
|---|---|---|
| CC(Cl)CC#CN | 56.7 ± 0.5 | -2.1 ± 0.5 |
| C=C(C)C#CN.Cl | 59.6 ± 0.5 | 15.7 ± 0.5 |
| CC1CC1=C=N.Cl | 61.8 ± 0.5 | 22.5 ± 0.5 |
| CCC(Cl)C#CN | 72.5 ± 0.5 | 1.0 ± 0.5 |
| CC(C=C=N)CCl | 74.1 ± 0.5 | -11.3 ± 0.5 |
| CC=C=C(N)CCl | 77.8 ± 2.1 | -4.2 ± 0.5 |
| CC(=C=C=N)CCl.[H][H] | 86.4 ± 0.5 | 35.4 ± 0.5 |


CC(C)(F)[C@@]1(C)O[C@@H]1O

| product | barrier (kcal/mol) | reaction energy (kcal/mol) |
|---|---|---|
| CC(C)(F)C(C)(O)C=O | 38.5 ± 0.6 | -17.2 ± 0.6 |
| CC(C(=O)O)C(C)(C)F | 62.2 ± 2.1 | -37.4 ± 0.6 |
| CC(OC=O)C(C)(C)F | 77.1 ± 0.7 | -25.8 ± 0.6 |


NC(=O)CF.[CH2-][S+](C)C

| product | barrier (kcal/mol) | reaction energy (kcal/mol) |
|---|---|---|
| C[S+](C)C.N=C([O-])CF | 6.5 ± 0.6 | -0.5 ± 0.7 |